Computed reactions and their energies (gas phase, no zero-point energy; reactants and products apart; closed-shell steps only; ±0.6 kcal/mol)

reaction, reaction energy (kcal/mol)
CC(C)(F)C=C=CBr>>C#CC(Br)C(C)(C)F  1
CC(C)(F)C=C=CBr>>C=C(C)C=C=CBr.F  13
CC(C)(F)C=C=CBr>>CC(C)=C/C(F)=C\Br  -11
CC(C)(F)C=C=CBr>>C#CCBr.C=C(C)F  28
CC(C)(F)C=C=CBr>>CC(C)=CC#CBr.F  17
CC(C)(F)C=C=CBr>>CC(C)(F)C1C=C1Br  19
CC(C)(F)C=C=CBr>>CC(C)=C=C=CBr.F  21
CC1(C)CSCC1OCO>>C=O.CC1(C)CSCC1O  17
CC1(C)CSCC1OCO>>CC1(C)CSCC1=O.CO  9
CC1(C)CSCC1OCO>>CC1(C)CCSC1.O=CO  -9
NCC(S)(CO)N1CC1>>CN.OCC(=S)N1CC1  17
NCC(S)(CO)N1CC1>>C=O.NCC(S)N1CC1  24
C=C(C)/C(=N\N)N[SiH3]>>CC(C)=C(N=N)N[SiH3]  4
C=C(C)/C(=N\N)N[SiH3]>>C=C(C)/C(=N\[SiH3])NN  3
C=C(C)/C(=N\N)N[SiH3]>>CC1C[NH2+]N=C1[N-][SiH3]  15
CC1=C[C@@H](C)[C@H]1CO>>C/C=C\C(C)=C\CO  -6
CC1=C[C@@H](C)[C@H]1CO>>C=O.CC1=CC(C)C1  19
CC1C=N1.ClCOc1cnn[nH]1>>C[C@@H]1[C@H]2N3N=C[C@@](OCCl)(N3)N12  7
CC1C=N1.ClCOc1cnn[nH]1>>CC1=NC1N1NC=C(OCCl)N1  20
CC1C=N1.ClCOc1cnn[nH]1>>C[C@@H]1N=C1[C@@]1(OCCl)C=NNN1  5
CC1C=N1.ClCOc1cnn[nH]1>>CC1=CN1[C@@H]1N=NN[C@H]1OCCl  26